Lowest calculated barriers found (gas phase, electronic energies; products apart; closed-shell steps only; ±0.03 eV)

From C/C=C(\CCC)SCN
1. C=N.CCCC(=S)CC; energy change 0.82 eV, activation energy 1.60 eV
2. C=C.C=C(CC)SCN; energy change 1.24 eV, activation energy 2.61 eV  (loss of ethylene)
3. C[C@@H]1CCC[C@@H]1SCN; energy change -0.53 eV, activation energy 4.58 eV

From CC1=CCC(O)CN1
1. CC1=CC=CCN1.O; energy change 0.55 eV, activation energy 3.18 eV  (loss of water)
2. CC1=CCC=CN1.O; energy change 0.43 eV, activation energy 3.28 eV  (loss of water)
3. C=C1[CH-]CC(O)C[NH2+]1; energy change 2.61 eV, activation energy 3.51 eV  ([1,3] hydrogen shift)
4. CC1=CC[C-](O)C[NH2+]1; energy change 3.52 eV, activation energy 3.58 eV  (hydrogen shift)
5. C/C=C(/C)NCC=O; energy change 0.67 eV, activation energy 3.94 eV
6. CN/C(C)=C\CC=O; energy change 0.60 eV, activation energy 4.05 eV